Calculated reactions (gas phase, no zero-point energy; products apart; closed-shell steps only)

C1=C(C([NH2:1])=[O:2])[C@H]2CC[C@@H]1C2>>C1=C(C(=[NH:1])[OH:2])[C@H]2CC[C@@H]1C2
broken N1-H3; formed O2-H3
barrier 45.6 ± 0.7 kcal/mol; ΔE +11.8 ± 0.7 kcal/mol

NC(=O)C1=C[C@H:4]2C[C@@H:3]1[CH2:2][CH2:1]2>>NC(=O)C1=[CH:3]C[CH:4]=C1.[CH2:1]=[CH2:2]
broken C1-C4, C2-C3
barrier 47.4 ± 0.7 kcal/mol; ΔE +30.6 ± 0.7 kcal/mol

NC(=O)[C:3]1=C[C@@H:2]2CC[C@H]1[CH2:1]2>>NC(=O)[C@:3]12C=[CH:2]CC[C@H]1[CH2:1]2
broken C1-C2; formed C1-C3
barrier 60.4 ± 2.1 kcal/mol; ΔE +8.6 ± 0.7 kcal/mol

NC(=O)[C:4]1=C[C@H:3]2C[C@@H]1[CH2:2][CH2:1]2>>NC(=O)[C@H:4]1C=[CH:3]C[C@@H]1[CH:2]=[CH2:1]
broken C1-C3, C2-H5; formed C4-H5
barrier 73.0 ± 0.7 kcal/mol; ΔE +10.5 ± 0.7 kcal/mol

O=[C:2]([C:1]1=C[C@@H]2CC[C@H]1C2)[NH2:3]>>C1=[CH:1][C@H]2CC[C@@H]1C2.O=[C:2]=[NH:3]
broken C1-C2, N3-H4; formed C1-H4
barrier 74.3 ± 0.7 kcal/mol; ΔE +20.3 ± 0.7 kcal/mol

NC(=O)C1=[CH:4][C@H]2C[C@@H:3]1[CH2:2][CH2:1]2>>NC(=O)C1=[CH:3]CC([CH:1]=[CH2:2])[CH2:4]1
broken C1-H5, C2-C3; formed C4-H5
barrier 77.8 ± 0.7 kcal/mol; ΔE +9.2 ± 0.7 kcal/mol


C[C:1]1([NH2:2])/C(=N/N)CC(=[O:4])[CH2:3]1>>C[C:1](/C(CC(=[CH2:3])[OH:4])=N/N)=[NH:2]
broken C1-C3, N2-H5; formed O4-H5
barrier 43.7 ± 0.7 kcal/mol; ΔE +12.0 ± 0.7 kcal/mol

C[C:1]1([NH2:2])/C(=N/N)CC(=O)[CH2:3]1>>C[C:1]1=[CH:3]C(=O)C/C1=N\N.[NH3:2]
broken C1-N2, C3-H4; formed N2-H4
barrier 52.4 ± 0.7 kcal/mol; ΔE +4.8 ± 0.7 kcal/mol

CC1([NH2:1])CC(=O)C/[C:2]1=[N:3]\N>>C[C@]12CC(=O)C[C@@:2]1([NH:3]N)[NH:1]2
broken N1-H4; formed N1-C2, N3-H4
barrier 64.6 ± 0.7 kcal/mol; ΔE +19.4 ± 0.7 kcal/mol


OC(C[CH:1]=[O:2])C[NH2:3]>>O[C@H]1C[C@@H:1]([OH:2])[NH:3]C1
broken N3-H4; formed C1-N3, O2-H4
barrier 28.9 ± 0.5 kcal/mol; ΔE -5.7 ± 0.5 kcal/mol

NC[CH:1]([OH:2])[CH2:3]C=[O:4]>>C(=[CH2:3])[OH:4].NC[CH:1]=[O:2]
broken C1-C3, O2-H5; formed O4-H5
barrier 36.9 ± 0.5 kcal/mol; ΔE +24.7 ± 0.5 kcal/mol

NC[CH:1]([OH:2])[CH2:3]C=O>>NC/[CH:1]=[CH:3]/C=O.[OH2:2]
broken C1-O2, C3-H4; formed O2-H4
barrier 63.8 ± 0.5 kcal/mol; ΔE +12.8 ± 0.5 kcal/mol

NC[CH:1]([OH:2])[CH2:3]C=O>>NC/[CH:1]=[CH:3]\C=O.[OH2:2]
broken C1-O2, C3-H4; formed O2-H4
barrier 64.9 ± 0.5 kcal/mol; ΔE +15.6 ± 0.5 kcal/mol

NCC(O)[CH2:1]C=[O:2]>>NCC(O)/[CH:1]=C\[OH:2]
broken C1-H3; formed O2-H3
barrier 73.1 ± 0.5 kcal/mol; ΔE +6.9 ± 0.5 kcal/mol


CC1=CC[O:1][CH:2]1[OH:3]>>C/C(=C/C[OH:1])[CH:2]=[O:3]
broken O1-C2, O3-H4; formed O1-H4
barrier 44.5 ± 0.3 kcal/mol; ΔE +7.4 ± 0.3 kcal/mol

CC1=C[CH2:1]O[CH:2]1[OH:3]>>Cc1c[cH:1]o[cH:2]1.[OH2:3]
broken C1-H4, C2-O3; formed O3-H4
barrier 62.7 ± 0.3 kcal/mol; ΔE +0.3 ± 0.3 kcal/mol

C[C:1]1=C[CH2:2][O:3][CH:4]1O>>C[CH:1](C=[CH2:2])[C:4](O)=[O:3]
broken C2-O3, C4-H5; formed C1-H5
barrier 64.1 ± 0.3 kcal/mol; ΔE -15.8 ± 0.3 kcal/mol

CC1=[CH:1]CO[CH:2]1[OH:3]>>CC1=[CH:2]OC[CH:1]1[OH:3]
broken C2-O3; formed C1-O3
barrier 65.8 ± 0.3 kcal/mol; ΔE +4.4 ± 0.3 kcal/mol

C[C:1]1=C[CH2:2][O:3][CH:4]1[OH:5]>>C[C:1](C=[CH2:2])([CH:4]=[O:3])[OH:5]
broken C2-O3, C4-O5; formed C1-O5
barrier 70.5 ± 0.3 kcal/mol; ΔE +5.4 ± 0.3 kcal/mol


O=[N+:2]([c:1]1ccccc1)[O-:3]>>O=[N:2][O:3][c:1]1ccccc1
broken C1-N2; formed C1-O3
barrier 64.8 ± 0.6 kcal/mol; ΔE +1.9 ± 0.6 kcal/mol

O=[N+](c1cccc[cH:1]1)[O-:2]>>[O-][N+]1=C2C=CC=C[CH:1]2[O:2]1
formed C1-O2
barrier 66.0 ± 0.7 kcal/mol; ΔE +56.6 ± 0.7 kcal/mol

O=[N+:3]([c:2]1cccc[cH:1]1)[O-:4]>>O=[N:3][OH:4].c1cc[c:2]#[c:1]c1
broken C1-H5, C2-N3; formed O4-H5
barrier 82.8 ± 0.7 kcal/mol; ΔE +79.7 ± 0.6 kcal/mol

O=[N+:3](c1ccc[cH:1][cH:2]1)[O-:4]>>O=[N+:3]1C2=CC=C[C@H:1]([O-:4])[C@@H:2]21
broken N3-O4; formed C1-O4, C2-N3
barrier 143.6 ± 0.6 kcal/mol; ΔE +129.3 ± 0.6 kcal/mol


F[C@:4]1([Cl:5])[C@@H:2]([NH2:1])[CH2:3]1>>F[C:4]([CH:2]=[NH:1])=[CH2:3].[ClH:5]
broken N1-H6, C2-C3, C4-Cl5; formed Cl5-H6
barrier 29.5 ± 0.5 kcal/mol; ΔE -0.9 ± 0.4 kcal/mol

N[C@H:1]1[CH2:2][C@:3]1(Cl)[F:4]>>N[CH:1]([C:3](Cl)=[CH2:2])[F:4]
broken C1-C2, C3-F4; formed C1-F4
barrier 36.5 ± 0.4 kcal/mol; ΔE -17.6 ± 0.4 kcal/mol

N[C@H]1[CH2:1][C@:2]1(Cl)[F:3]>>NC1[CH:1]=[C:2]1Cl.[FH:3]
broken C1-H4, C2-F3; formed F3-H4
barrier 79.1 ± 0.4 kcal/mol; ΔE +33.7 ± 0.4 kcal/mol

N[C@H:1]1C[C@:2]1(Cl)[F:3]>>N[C:1]1=[C:2](Cl)C1.[FH:3]
broken C1-H4, C2-F3; formed F3-H4
barrier 81.0 ± 0.4 kcal/mol; ΔE +30.7 ± 0.4 kcal/mol

N[C@H:1]1C[C@@:2]1(F)[Cl:3]>>N[C@:1]1([Cl:3])C[C@H:2]1F
broken C1-H4, C2-Cl3; formed C1-Cl3, C2-H4
barrier 88.1 ± 0.4 kcal/mol; ΔE -2.9 ± 0.4 kcal/mol